Calculated reactions, lowest barriers found (gas phase, no zero-point energy; reactants and products apart; from a machine-learned potential)

**ONC1(F)CCS1**

| product | reaction energy (eV) | barrier (eV) | kind |
|---|---|---|---|
| F.O/N=C1/CCS1 | 0.02 ± 0.02 | 1.64 ± 0.02 | loss of hydrogen fluoride |
| O/N=C(\F)CCS | -0.34 ± 0.02 | 1.84 ± 0.02 |  |
| OC1(F)CCSN1 | -2.02 ± 0.02 | 2.04 ± 0.02 |  |
| [O-][NH2+]C1(F)CCS1 | 0.99 ± 0.02 | 2.23 ± 0.02 | [1,2] hydrogen shift |
| O/N=C(/F)CCS | -0.28 ± 0.02 | 2.29 ± 0.02 |  |
| C=C.ONC(F)=S | 0.76 ± 0.02 | 2.72 ± 0.09 | retro-[2+2] cycloaddition |
| CCS/C(F)=N/O | -0.18 ± 0.02 | 4.53 ± 0.02 |  |

**C=C(S)NCC.C=NF**

| product | reaction energy (eV) | barrier (eV) | kind |
|---|---|---|---|
| CCNC(=S)CCNF | -1.42 ± 0.03 | 0.58 ± 0.03 | addition |
| CC/N=C(/S)CCNF | -0.82 ± 0.03 | 1.14 ± 0.03 | addition |